[1,3] hydrogen shift: 25 computed examples (gas phase, no zero-point energy; closed-shell steps only; from a machine-learned potential)

(reaction energy, barrier; kcal/mol)
- CN(C)C1CCCC1=S → CN(C)C1CCC=C1S: -2 ± 1, 61 ± 1
- CC(=O)C(O)P(C)O → C=C(O)C(O)P(C)O: 16 ± 1, 78 ± 1
- C/C=C(\O)BSC → CCC(=O)BSC: 1 ± 1, 68 ± 1
- NN(S)C#CO → [NH3+]N([S-])C#CO: 25 ± 1, 33 ± 1
- C=C(N)C(=C)Cl → C=C(Cl)C(C)=N: -4 ± 1, 63 ± 1
- N=c1cc[nH]s1 → NC1=C=CNS1: 35 ± 1, 69 ± 1
- CCC1=CCC1=C=O → CCC1=CC=C1C=O: 26 ± 1, 71 ± 1
- C[C@H]1OC(=S)[C@H]2C[C@@]12O → C[C@H]1OC(S)=C2C[C@]21O: 46 ± 1, 71 ± 1
- C=C(C)C(S)C=O → C=C(C)/C(S)=C\O: 3 ± 1, 71 ± 1
- C#CN1CCNC(=S)C1 → C#CN1CCN=C(S)C1: 10 ± 1, 36 ± 1
- COCC(C=S)OC → COC/C(=C\S)OC: -2 ± 1, 60 ± 1
- C/N=C(/S)C1=NCC=C1Br → CNC(=S)C1=NCC=C1Br: -16 ± 1, 27 ± 1
- [BH3-]/[O+]=C(/C)OC(=O)CN → BOC(C)OC(=O)CN: -37 ± 1, 14 ± 1
- C/C(N)=C(/S)N(C)C → C/C(N)=C(/[S-])[NH+](C)C: 15 ± 1, 28 ± 1
- C=CN[C@](N)(CC)[C@@H](C)CC → [CH-]=C[NH2+][C@](N)(CC)[C@@H](C)CC: 62 ± 1, 74 ± 1
- NC/C(CO)=N/S → N/C=C(\CO)NS: 5 ± 1, 61 ± 1
- CC(=S)OC(=O)Cl → C=C(S)OC(=O)Cl: 8 ± 1, 62 ± 1
- C/C=C(C)/C=C\SNS → C/C=C(C)/C=C\[SH+]N[S-]: 42 ± 1, 45 ± 1
- CC(CF)CC=S → CC(/C=C/S)CF: 1 ± 1, 61 ± 1
- C/C=C(/CC=O)OC(C)F → C/C=C(/C=C/O)OC(C)F: 5 ± 1, 69 ± 1
- C=C(S)C(=O)C(C)=O → CC(=O)C(=O)C(C)=S: 0 ± 1, 63 ± 1
- C/C=C(/CCC)CN=S → C/C=C(\C=N\S)CCC: -22 ± 2, 47 ± 2
- B/C=N/CN(C)C → B=CNCN(C)C: 24 ± 1, 62 ± 1
- CC/C(CF)=N/CO → C/C=C(\CF)NCO: 1 ± 1, 67 ± 1
- FCC1=CC/C1=C/Br → FCC1=CC=C1CBr: 31 ± 1, 83 ± 1